Calculated relative energies of isomers, kJ/mol (gas phase, no zero-point energy; best shapes found; from a machine-learned potential)

NSC1=NO[SiH2]C1  0
N[SiH2]CC(=S)N=O  102 ± 9
NSC1(N=O)C[SiH2]1  268 ± 2

---

CC1CCC=N1  0
[C-]#[N+]C(C)CC  62 ± 2
C=CN=C(C)C  63 ± 2
C=CCCC=N  75 ± 2
CC1=[NH+][CH-]CC1  158 ± 2

---

C=C(Cl)C1=N[C@@H](N)C[C@H]1O  0
N[C@H]1C[C@H]2OC[C@H](Cl)C2=N1  1 ± 3
C=C(Cl)/C=N/C(N)CC=O  49 ± 3
C=C(Cl)C(=N)C(O)CC=N  56 ± 3
C=C(Cl)/C(=N/C=N)C(C)O  68 ± 3
C=C(Cl)/C(C=O)=N/C(C)N  75 ± 3
CC(Cl)=C=NC(N)CC=O  97 ± 3

---

CC[C@@H]1NCN[C@H]1C  0
CCC(CC)=NCN  22 ± 2
C/C=C(\CC)NCN  31 ± 2
C/C=C(\CC)[N-]C[NH3+]  231 ± 2